Easiest reactions found, calculated (electronic energies, gas phase; reactants and products apart; closed-shell steps only)

reaction, barrier, reaction energy (kJ/mol)
C#CC[C@@H]1CC[C@@H](N)C1>>C=C=C.NC1CC=CC1  241 ± 3  97 ± 3
C#CC[C@@H]1CC[C@@H](N)C1>>C=C=C.NC1C=CCC1  254 ± 3  97 ± 3
C#CC[C@@H]1CC[C@@H](N)C1>>C=C1C[C@@H]2C[C@H]1[C@@H](N)C2  346 ± 9  -111 ± 3
C#CC[C@@H]1CC[C@@H](N)C1>>C=C1C[C@H]2C[C@H](N)C[C@@H]12  354 ± 9  -42 ± 3
C#CC[C@@H]1CC[C@@H](N)C1>>C#CCC(C)CCC=N  406 ± 3  45 ± 3
C#CC[C@@H]1CC[C@@H](N)C1>>C#CCC(CC)CC=N  411 ± 3  45 ± 3
C[C@@H](S)N1CS[C@@]1(F)Br>>CC([S-])[NH+]1CSC1(F)Br  164 ± 3  134 ± 3
C[C@@H](S)N1CS[C@@]1(F)Br>>C.FC1(Br)SCN1C=S  354 ± 9  33 ± 3
CC1=P2(F)C1N2C.N#CC(=S)CN>>CN1[C@@H]2SC(CN)=C=N[C@]2(C)P1F  75 ± 4  -29 ± 4
CC1=P2(F)C1N2C.N#CC(=S)CN>>C=C1[C@@H](S[C@H](C#N)CN)N(C)P1F  89 ± 4  -116 ± 4
Clc1ccc(C2CCCC2)cc1>>C=CCC/C=C1/C=CC(Cl)=CC1  334 ± 4  189 ± 4